Calculated reaction energies (electronic energies, gas phase; products apart; closed-shell steps only; from a machine-learned potential, ±0.02 eV)

From C#CC(/C=C\CCO)OC=C

| product | reaction energy (eV) | kind |
|---|---|---|
| O=CCC=C=C/C=C\CCO | -1.08 | [3,3] sigmatropic shift |
| C#C/C=C\C(CC=O)CCO | -0.95 | [3,3] sigmatropic shift |
| C=C=C/C=C\CCO.C=C=O | -0.14 | loss of ketene |
| C=COC=C=C/C=C\CCO | -0.18 | [1,3] shift of a group |
| CC1C=C=C(/C=C\CCO)O1 | 0.21 |  |

From C=C/C=C(/CN)N(C)C

| product | reaction energy (eV) | kind |
|---|---|---|
| CC/C=C\C(CN)=N\C | -0.32 | [1,5] shift of a group |